Isomers, calculated energies in kJ/mol (electronic energies, gas phase; best shapes found; from a machine-learned potential, ±3 kJ/mol)

C=C1C=C(N)C=CC1Cl  0
C=C1CC(=N)C=CC1Cl  6
C=C1CC(N)=C=CC1Cl  182

C/N=C\C(N)C=C=C[SiH3]  0
CN1CC(N)C=C=C1[SiH3]  51
C#CC([SiH3])N(C)/C=C/N  57